Easiest computed reactions found for O=S(=O)(Cl)C[SiH3], by partner (gas phase, no zero-point energy; reactants and products apart; closed-shell steps only; from a machine-learned potential)

barrier and reaction energy in kcal/mol
phosphaethene → CPOS(=O)(Cl)=C[SiH3]   36.1 ± 0.6   3.3 ± 0.6
water → O=S(O)(O)(Cl)C[SiH3]   43.3 ± 0.5   32.7 ± 0.5
ethanol → CCOS(=O)(O)(Cl)C[SiH3]   39.8 ± 0.6   29.3 ± 0.6
1-methoxybutadiene → COC(Cl)/C=C\COS(=O)C[SiH3]   58.4 ± 2.2   -4.3 ± 0.8
hydroxylamine → Cl.O=S(=O)(C[SiH3])NO   24.4 ± 0.6   -5.0 ± 0.6
methyl vinyl ether → COC(C)OS(=O)(Cl)=C[SiH3]   35.3 ± 0.7   16.5 ± 0.7
methylamine → CNS(=O)(=O)C[SiH3].Cl   22.9 ± 0.6   -8.2 ± 0.6
ozone → O=S(=O)(Cl)C[SiH2]OOO   16.9 ± 0.7   -79.1 ± 0.6
vinyl alcohol → C=CO[SiH2]CS(=O)(=O)Cl.[H][H]   38.7 ± 0.6   -16.4 ± 0.6
hydrogen sulfide → O=S(O)(S)(Cl)C[SiH3]   42.4 ± 0.5   37.7 ± 0.5
phosphine → O=S(=O)(Cl)C[SiH2]P.[H][H]   55.8 ± 0.5   -1.6 ± 0.5
silane → O=[SH](Cl)(C[SiH3])O[SiH3]   42.9 ± 0.5   15.5 ± 0.5